Calculated reactions, lowest barriers found (gas phase, electronic energies; reactants and products apart; closed-shell steps only)

reaction, barrier, reaction energy (kJ/mol)
C=NC/C(=C(\O)Br)C(N)CC -> C=C(C(=O)Br)C(N)CC.C=N | 94 ± 3 | +27 ± 3
C=NC/C(=C(\O)Br)C(N)CC -> C=NC[C@H](C(=O)Br)[C@@H](N)CC | 153 ± 3 | -56 ± 3
C=NC/C(=C(\O)Br)C(N)CC -> Br.C=NCC(=C=O)C(N)CC | 187 ± 3 | +69 ± 3
C=NC/C(=C(\O)Br)C(N)CC -> C#N.C=C([C@H](O)Br)[C@H](N)CC | 227 ± 3 | +25 ± 3
C=NC/C(=C(\O)Br)C(N)CC -> C=C.C=NC/C(=C\N)C(O)Br | 266 ± 3 | +93 ± 3
C=NC/C(=C(\O)Br)C(N)CC -> C=NC[C@]1([C@@H](O)Br)N[C@@H]1CC | 365 ± 3 | +37 ± 3
NP1CC1F.ONC(S)CS -> C[C@H](F)P(N)ON[C@@H](S)CS | 196 ± 3 | -180 ± 3
C/C(S)=N\CC1=NCC1 -> CC(=S)NCC1=NCC1 | 114 ± 3 | -53 ± 3
C/C(S)=N\CC1=NCC1 -> C/C(S)=N\CC#N.C=C | 226 ± 9 | +11 ± 3
C/C(S)=N\CC1=NCC1 -> C/C(S)=N\C=C1/CCN1 | 286 ± 3 | -1 ± 3
C/C(S)=N\CC1=NCC1 -> C=C1CC=N1.CC(=N)S | 324 ± 3 | +85 ± 3
CC(C)=NO.FC1C=CSC1 -> CC(C)(N=O)[C@H]1C[C@H](F)CS1 | 142 ± 3 | -24 ± 3
CC(C)=NO.FC1C=CSC1 -> C=C(C)N(O)[C@H]1CSC[C@@H]1F | 199 ± 3 | -11 ± 3
CC(C)=NO.FC1C=CSC1 -> CC(C)(NO)C1C=C(F)CS1 | 204 ± 3 | -30 ± 3
CC/C(SC)=C(/F)OC -> CCC(C)(SC)C(=O)F | 187 ± 9 | -149 ± 3
C=N/N=C/CO.CC(O)SCO -> CC(OCN/N=C/CO)SCO | 180 ± 4 | -37 ± 4